Addition: 5 computed examples (gas phase, electronic energies; relative to separate molecules; closed-shell steps only)

barrier, reaction energy in kcal/mol
- C#CC(N)CS.CN1CC(O)=N1 → CN1CC(=O)N1/C=C/C(N)CS: 25.0 ± 0.8, -50.0 ± 0.8
- CCS/N=C\N.S=C1CSNO1 → CCSN(CN)SC1=CSNO1: 42.8 ± 2.2, 12.2 ± 0.8
- CC(C)(N)C=O.O=NSC1=CC1 → CC(C)(N)COC1(SN=O)C=C1: 36.5 ± 0.8, -7.6 ± 0.8
- C=C1CC=CP1.CC1C=C(Cl)N1 → C[C@@H]1N=C(Cl)[C@H]1[C@]1(C)CC=CP1: 25.6 ± 0.8, -38.1 ± 0.8
- CN/C(C)=C/Cl.NC(=O)C(O)=S → C/C(=C\Cl)N(C)C(O)(S)C(N)=O: 25.7 ± 0.8, -2.2 ± 0.8